Calculated relative energies of isomers, kcal/mol (gas phase, electronic energies; best shapes found; machine-learned potential)

C[C@]1(O)C[C@H](O)[C@@H](c2ccco2)O1 < CC(=O)C[C@H](O)[C@H](O)c1ccco1 < C=C1C[C@H](O)[C@H](O)[C@@H]2OC=C[C@H]2O1
0.0, 1.6 ± 0.5, 24.0 ± 0.5

---

C/C(=N\S)[C@@]1(C(F)=S)C[C@@H]1C < C/C(=N/S)[C@@]1(C(F)=S)C[C@@H]1C < CC1CC12C(C)N=S1SC12F < C/C=N/SS/C(F)=C1/CC1C < C[C@H]1C[C@]1(C(F)=S)[C@H](C)N=S < C=CC/C(=C(/F)S)C(C)N=S
0.0, 2.1 ± 2.1, 12.4 ± 2.2, 18.8 ± 2.1, 20.7 ± 2.1, 28.9 ± 2.1

---

C=C1C[C@H](O)[C@H](F)O1 < C=C1C[C@@H]([C@@H](O)F)O1 < C#CC[C@H](O)[C@@H](O)F
0.0, 16.8 ± 0.6, 23.4 ± 0.6

---

CC1CCN=C(F)C1=O < CC1=C(O)C(F)=NCC1 < CC1CC=NC(F)=C1O < O=C1[C@H]2CCN[C@]1(F)C2 < C=CCC/N=C(/F)C=O < CCC/C=N\C(F)=C=O
0.0, 3.7 ± 0.6, 10.6 ± 0.6, 18.2 ± 0.6, 30.7 ± 0.6, 42.0 ± 0.6

---

C/N=C(\O)C(Cl)NC < C/N=C(\Cl)C(O)NC < CN[C@H]1O[C@@]1(Cl)NC
0.0, 7.3 ± 0.6, 22.1 ± 0.6

---

O=C(/C=C(/[O-])O)C(F)(F)F < O=C1CC([O-])(F)C(F)(F)O1 < O=C([O-])CC(=O)C(F)(F)F < O=C(/C=C(\[O-])O)C(F)(F)F < [O-]C1=CC(O)(C(F)(F)F)O1
0.0, 13.3 ± 0.7, 14.0 ± 0.7, 14.6 ± 0.7, 43.1 ± 0.7

---

CC1=CCC(=S)CC1 < C=CC1(C)CCC1=S < C=CC1(C)CC=C1S
0.0, 25.9 ± 0.6, 31.0 ± 0.6

---

C=C(N=N)C(=N)N < N=C1NC/C1=N/N < N/N=C1\CN=C1N < N/N=C1/CN=C1N < N=NC1=C(N)NC1 < N/N=C1\[CH-][NH+]=C1N
0.0, 3.3 ± 0.5, 3.8 ± 0.5, 5.5 ± 0.5, 15.6 ± 0.5, 52.4 ± 0.5

---

C=C[Si](C)(CC)OC < C=C[SiH](CCC)OC < COC[SiH]1CCCC1 < C=C[SiH](CC)COC < CC[Si@H]1[C@@H](C)[C@@H]1OC
0.0, 12.0 ± 0.6, 32.8 ± 0.6, 48.3 ± 0.6, 64.0 ± 0.6

---

OCC1CCC=CO1 < C=C1CCC(CO)O1 < OC1CCC=COC1 < C#CCCC(O)CO
0.0, 0.2 ± 0.3, 5.7 ± 0.3, 27.4 ± 0.3